Computed reactions, easiest found (gas phase, electronic energies; reactants and products apart)

Start: C=CC(=S)CN.CS/C(S)=N/Cl
1. CSC(=S)N(Cl)C(C)C(=S)CN; barrier 1.08 ± 0.04 eV; ΔE -0.88 ± 0.04 eV  (addition)

Start: N=COC=O.NO[C@@H]1C[C@H]1Br
1. N=CO.O=CNO[C@@H]1C[C@H]1Br; barrier 1.43 ± 0.03 eV; ΔE -0.32 ± 0.03 eV
2. N[C@@H](NO[C@@H]1C[C@H]1Br)OC=O; barrier 2.18 ± 0.03 eV; ΔE -0.96 ± 0.03 eV  (addition)

Start: CSC=C=N[C@@]1(N)C[C@H](C)O1
1. CS[C@H](C#N)[C@@]1(N)C[C@H](C)O1; barrier 1.19 ± 0.03 eV; ΔE -1.11 ± 0.03 eV  ([1,3] shift of a group)
2. CS/C=C/N=C(/N)CC(C)=O; barrier 1.72 ± 0.03 eV; ΔE -1.46 ± 0.03 eV
3. C=C(N)N=C=CSC.CC=O; barrier 1.79 ± 0.03 eV; ΔE +0.51 ± 0.03 eV  (retro-[2+2] cycloaddition)
4. C=CC.CSC=C=NC(N)=O; barrier 2.32 ± 0.03 eV; ΔE -0.25 ± 0.03 eV  (retro-[2+2] cycloaddition)
5. CSC=C=NC1=CC(C)O1.N; barrier 3.25 ± 0.03 eV; ΔE +1.22 ± 0.03 eV  (loss of ammonia)

Start: CC1(C)OCCN(CO)C1=S
1. C=O.CC1(C)OCCN=C1S; barrier 1.47 ± 0.03 eV; ΔE +1.38 ± 0.03 eV  (loss of formaldehyde)
2. C=O.CC1(C)OCCNC1=S; barrier 2.72 ± 0.03 eV; ΔE +0.93 ± 0.03 eV  (loss of formaldehyde)
3. C=C(C)C(=S)N(CO)CCO; barrier 3.02 ± 0.03 eV; ΔE +0.72 ± 0.03 eV
4. C=NCCOC(C)(C)C(O)=S; barrier 3.36 ± 0.03 eV; ΔE +1.01 ± 0.03 eV

Start: O=C(F)CC#CO
1. O=C=C1CC1(O)F; barrier 1.81 ± 0.02 eV; ΔE +0.44 ± 0.02 eV
2. F.O=C=CC#CO; barrier 2.64 ± 0.02 eV; ΔE +1.30 ± 0.02 eV  (loss of hydrogen fluoride)
3. O=C=CCC(=O)F; barrier 2.67 ± 0.02 eV; ΔE -1.31 ± 0.02 eV
4. C=C=C(O)F.[C-]#[O+]; barrier 2.77 ± 0.02 eV; ΔE +0.52 ± 0.02 eV  (loss of carbon monoxide)
5. Oc1ccc(F)o1; barrier 2.92 ± 0.02 eV; ΔE -0.85 ± 0.02 eV
6. OC#C/C=C(/O)F; barrier 3.20 ± 0.02 eV; ΔE +0.85 ± 0.02 eV  ([1,3] hydrogen shift)
7. OC1=C=CC(F)O1; barrier 3.40 ± 0.02 eV; ΔE +1.08 ± 0.02 eV

Start: N=C1C[C@@](N)(S)[C@H]1CF
1. N=C1C[C@@]([NH3+])([S-])[C@H]1CF; barrier 1.46 ± 0.03 eV; ΔE +0.92 ± 0.03 eV  ([1,3] hydrogen shift)
2. NC(=S)C/C(N)=C/CF; barrier 1.58 ± 0.03 eV; ΔE -1.01 ± 0.03 eV
3. C=C(N)C(CF)C(=N)S; barrier 1.69 ± 0.03 eV; ΔE -0.35 ± 0.03 eV
4. C=C(N)C(CF)C(N)=S; barrier 1.76 ± 0.03 eV; ΔE -0.91 ± 0.03 eV
5. C=C1C(=N)CC1(N)S.F; barrier 2.72 ± 0.03 eV; ΔE +0.54 ± 0.03 eV  (loss of hydrogen fluoride)
6. C[C@@](N)(S)[C@H](C#N)CF; barrier 3.77 ± 0.03 eV; ΔE -0.77 ± 0.03 eV

Start: CCCN(C)C(C=S)SC
1. C=S.CCCN(C)/C=C/S; barrier 1.09 ± 0.03 eV; ΔE +0.95 ± 0.03 eV
2. C=NCCC.CS/C=C/S; barrier 1.81 ± 0.03 eV; ΔE +0.61 ± 0.03 eV
3. CCC[NH+](C)C([C-]=S)SC; barrier 2.51 ± 0.03 eV; ΔE +2.33 ± 0.03 eV  ([1,3] hydrogen shift)

Start: NCC(N)(O)F.O=NC1=C(O)C1
1. NCC(N)(O)F.O=C1C/C1=N/O; barrier -0.60 ± 0.04 eV; ΔE -1.01 ± 0.04 eV

Start: C[C@@]12C[C@@H](CO1)[SiH2]S2
1. C=C1CC([SiH2]S)CO1; barrier 1.68 ± 0.02 eV; ΔE +0.54 ± 0.02 eV
2. C=C1CC(CO)[SiH2]S1; barrier 2.90 ± 0.02 eV; ΔE +0.42 ± 0.03 eV
3. CC1=[S+][SiH-]C(CO)C1; barrier 3.10 ± 0.03 eV; ΔE +1.96 ± 0.02 eV
4. CC1=CC(CO)[SiH2]S1; barrier 3.17 ± 0.03 eV; ΔE +0.25 ± 0.03 eV

Start: CC1(N=C=O)[C@@H](O)[C@@H]1O
1. C/C(=N/C=O)C(O)C=O; barrier 1.93 ± 0.03 eV; ΔE -0.26 ± 0.03 eV
2. CC(=N/C=O)/C(O)=C\O; barrier 2.45 ± 0.03 eV; ΔE -0.03 ± 0.03 eV
3. C[C@]12N=C(O)O[C@H]1[C@@H]2O; barrier 2.60 ± 0.03 eV; ΔE +0.02 ± 0.03 eV
4. C=C1[C@@H](O)[C@@H]1O.N#CO; barrier 2.93 ± 0.03 eV; ΔE +2.48 ± 0.03 eV
5. CC1(N=C=O)C=C1O.O; barrier 3.46 ± 0.03 eV; ΔE +1.28 ± 0.03 eV  (loss of water)

Start: C=C1N=C=C(C)CNS1
1. C=C1CNSC2(C)N=C12; barrier 2.34 ± 0.03 eV; ΔE +0.12 ± 0.03 eV
2. CC(=S)N=C=C(C)C=N; barrier 2.57 ± 0.03 eV; ΔE -0.87 ± 0.03 eV
3. C=C1[N-]C=C(C)CN=[S+]1; barrier 2.79 ± 0.03 eV; ΔE +0.90 ± 0.09 eV  (hydrogen shift)
4. [C-]#[N+]C(=C)SN/C=C\C; barrier 3.28 ± 0.03 eV; ΔE -0.08 ± 0.03 eV
5. CC1=C=NC2(C)SN2C1; barrier 3.39 ± 0.03 eV; ΔE +0.61 ± 0.03 eV

Start: C/C=C\SC#C[SiH](CC)CO
1. C#C[SiH](CC)CO.C=CC=S; barrier 2.21 ± 0.03 eV; ΔE +0.98 ± 0.03 eV
2. C/C=C\SC1=C[SiH](CC)CO1; barrier 3.46 ± 0.03 eV; ΔE -0.91 ± 0.03 eV
3. C=C[C@@H]1SC=C1[Si@H](CC)CO; barrier 4.79 ± 0.09 eV; ΔE -0.29 ± 0.03 eV